Computed reactions, easiest found (gas phase, electronic energies; products apart; closed-shell steps only)

CC([SiH3])CCCCN
→ C=CCCC(C)[SiH3].N: activation energy 307 ± 2 kJ/mol   ΔE 59 ± 2 kJ/mol  (loss of ammonia)
→ CCCCC(C)[SiH2]N: activation energy 370 ± 2 kJ/mol   ΔE -125 ± 2 kJ/mol
→ C=C[SiH3].CCCCN: activation energy 377 ± 9 kJ/mol   ΔE 94 ± 2 kJ/mol
C=C(CC)CP(C)[SiH3]
→ C=C(C)CC.C=P[SiH3]: activation energy 189 ± 2 kJ/mol   ΔE 123 ± 2 kJ/mol